Isomers by computed energy, kcal/mol (electronic energies, gas phase; best shapes found)

CSCOC(=O)C(C)CN  0.0
C[C@@H](CN)[C@@]1(O)CSCO1  3.6 ± 0.7
CC(CN)C(=O)CSCO  4.9 ± 0.7
C/C(CN)=C(\O)CSCO  20.7 ± 0.7
C[C@@H]1CN[C@@]1(O)CSCO  23.8 ± 0.7

---

CCN=C=CN(C)CC#N  0.0
CCN=C=NC1=CN(C)C1  12.7 ± 0.7
CC/N=C1\N=C2CN(C)C21  42.9 ± 0.7

---

C=CCC(=O)Cc1ccc(Cl)cc1  0.0
O=C1CC2=C[C@@H]3C(Cl)=C[C@H]2C[C@@H]3C1  30.4 ± 0.9
C=CCC1=C[C@@H]2C=CC(Cl)=C[C@H]2O1  43.3 ± 0.9

---

C#C/C=C/CC(C)=O  0.0
C#C/C=C/CCC=O  5.8 ± 0.3
C#C/C=C/C=C\CO  14.6 ± 0.3
C=C=C/C=C\C1CO1  27.2 ± 0.3
C#C/C=C/CC1CO1  28.1 ± 0.3
C=C=C[C@@H]1C[C@@]12CO2  44.5 ± 0.3

---

O=C(CBr)CCO  0.0
OC/C=C(\O)CBr  7.8 ± 0.5
OCC/C(O)=C\Br  10.5 ± 0.5
OC1(CBr)CCO1  12.5 ± 0.5
O[C@@H]1C[C@]1(O)CBr  18.2 ± 0.5

---

C=CCOC(=O)CC  0.0
C=CCCC(=O)OC  1.2 ± 0.3
C=CCOC(=C)OC  37.5 ± 0.3